Calculated reaction energies (gas phase, no zero-point energy; products apart, ions in contact; closed-shell steps only; ±0.03 eV)

From F[C@]1([C@H]2CCC=N2)CO1

| product | reaction energy (eV) |
|---|---|
| O=C[C@H](F)[C@H]1CCC=N1 | -0.59 |
| O=C[C@@H](F)[C@H]1CCC=N1 | -0.60 |
| OC/C(F)=C1\CCC=N1 | -0.23 |

---

From CC[CH+]CB(O)O

| product | reaction energy (eV) |
|---|---|
| CC1CCB(O)[OH+]1 | -0.46 |
| CC[C+](C)B(O)O | +0.28 |

---

From CC(=O)NC(C)C(=O)O

| product | reaction energy (eV) |
|---|---|
| C[C@H]1N[C@](C)(O)OC1=O | +0.53 |
| C/C(O)=N\C(C)C(=O)O | +0.66 |
| CC1=NC(C)C(O)(O)O1 | +0.81 |
| CC(=O)N1C(C)C1(O)O | +1.86 |
| CC1=NC(C)C(=O)O1.O | +0.86 |
| CC(=O)NC(C)=C(O)O | +0.85 |
| CCNC(C)=O.O=C=O | -0.14 |

---

From CC(C(=O)O)S(C)(=O)=O

| product | reaction energy (eV) |
|---|---|
| CC=S(C)(=O)O.O=C=O | +1.81 |
| CC(=C(O)O)S(C)(=O)=O | +0.58 |
| CC(C(=O)O)=S(C)(=O)O | +1.57 |
| C=S(=O)(O)C(C)C(=O)O | +1.92 |
| CCS(C)(=O)=O.O=C=O | -0.32 |

---

From CSC1=CC([O-])(F)C=CC1=O

| product | reaction energy (eV) |
|---|---|
| CSC1=C([O-])C=CC(=O)C1F | -0.06 |
| CSC1=CC(=O)C(F)C=C1[O-] | +0.09 |
| CSC1=CC(=O)C=CC1=O.[F-] | +0.49 |

---

From C=C=CCC(O)(O)Cl

| product | reaction energy (eV) |
|---|---|
| C=C=CCC(=O)O.Cl | -0.15 |
| C=C=CCC(=O)Cl.O | +0.24 |
| C=CC=C.O=C(O)Cl | -0.35 |
| C/C(Cl)=C/CC(=O)O | -1.60 |
| CC1=CCC(O)(Cl)O1 | -1.10 |